Calculated reactions, lowest barriers found (electronic energies, gas phase; products apart; machine-learned potential)

C=CC(C)(O)O

| product | barrier (kcal/mol) | reaction energy (kcal/mol) | kind |
|---|---|---|---|
| C=CC(C)=O.O | 44 ± 1 | 6 ± 1 | loss of water |
| C=CC(=C)O.O | 67 ± 1 | 16 ± 1 | loss of water |
| C[C@@H]1O[C@@]1(C)O | 70 ± 1 | 10 ± 1 |  |
| C=C=C(C)O.O | 77 ± 1 | 32 ± 1 | loss of water |
| C=C.CC(=O)O | 78 ± 1 | -1 ± 1 | loss of ethylene |
| C.C=CC(=O)O | 81 ± 1 | -5 ± 1 | loss of methane |


OC(O)Cc1ccc(F)cc1

| product | barrier (kcal/mol) | reaction energy (kcal/mol) | kind |
|---|---|---|---|
| O.O=CCc1ccc(F)cc1 | 48 ± 1 | 12 ± 1 | loss of water |
| C=C1C=CC(F)=CC1.O=CO | 60 ± 1 | 34 ± 1 | loss of formic acid |
| O.O/C=C/c1ccc(F)cc1 | 71 ± 1 | 18 ± 1 | loss of water |
| Cc1ccc(F)cc1.O=CO | 81 ± 1 | 2 ± 1 | loss of formic acid |
| O[C@@H]1CC2=CC=C(F)C[C@H]2O1 | 87 ± 1 | 25 ± 1 |  |
| OC1(O)C[C@]12C=C[C@@H](F)C=C2 | 96 ± 1 | 43 ± 1 |  |


C#CCC(O)(O)OC(F)(F)F

| product | barrier (kcal/mol) | reaction energy (kcal/mol) | kind |
|---|---|---|---|
| C#CCC(=O)O.F.O=C(F)F | 23 ± 1 | 7 ± 1 |  |
| C#CCC(=O)O.OC(F)(F)F | 29 ± 1 | -2 ± 1 |  |
| C=C=C.O=C(O)OC(F)(F)F | 48 ± 1 | 2 ± 1 |  |


C=C(C)CC(O)(O)C1CO1

| product | barrier (kcal/mol) | reaction energy (kcal/mol) | kind |
|---|---|---|---|
| C=C(C)C.O=C(O)C1CO1 | 39 ± 1 | 2 ± 1 |  |
| C=C(C)CC(=O)C1CO1.O | 46 ± 1 | 10 ± 1 | loss of water |
| C=C(C)CC(O)(O)CC=O | 62 ± 2 | -23 ± 1 |  |
| C=C(C)/C=C(\O)C1CO1.O | 70 ± 1 | 19 ± 1 | loss of water |
| C=C(C)C/C(O)=C1/CO1.O | 79 ± 1 | 31 ± 1 | loss of water |


O=C(O)CC(O)(O)COC(F)(F)F

| product | barrier (kcal/mol) | reaction energy (kcal/mol) | kind |
|---|---|---|---|
| C=C(O)O.O=C(O)COC(F)(F)F | 43 ± 1 | 31 ± 1 |  |
| O.O=C(O)CC(=O)COC(F)(F)F | 49 ± 1 | 13 ± 1 | loss of water |
| O.O=C1CC(O)(COC(F)(F)F)O1 | 62 ± 1 | 25 ± 1 | loss of water |
| O=C(F)F.O=C(O)CC(O)(O)CF | 73 ± 1 | 12 ± 1 |  |
| O.O=C=CC(O)(O)COC(F)(F)F | 80 ± 1 | 41 ± 1 | loss of water |
| CC(O)(O)COC(F)(F)F.O=C=O | 81 ± 1 | -5 ± 1 | loss of carbon dioxide |
| COC(F)(F)F.O=C(O)CC(=O)O | 90 ± 1 | 4 ± 1 |  |


CC(O)(O)CN

| product | barrier (kcal/mol) | reaction energy (kcal/mol) | kind |
|---|---|---|---|
| CC(=O)CN.O | 44 ± 1 | 12 ± 1 | loss of water |
| C/C(O)=C/N.O | 65 ± 1 | 18 ± 1 | loss of water |
| CC(=O)CO.N | 66 ± 1 | 13 ± 1 | loss of ammonia |
| C=C(O)CN.O | 74 ± 1 | 22 ± 1 | loss of water |
| C.NCC(=O)O | 83 ± 1 | 1 ± 1 | loss of methane |
| CC(=O)O.CN | 87 ± 1 | 4 ± 1 | loss of methylamine |